Computed barriers and reaction energies (gas phase, no zero-point energy; reactants and products apart)

reactant: C1CC([SH:3])[C:2](=[CH2:1])O1
product: C1C[C@H]2[C@@:2]([CH3:1])(O1)[S:3]2
bonds: broken S3–H4; formed C1–H4, C2–S3
reaction energy: -5.5 ± 0.5 kcal/mol
barrier: 37.3 ± 0.5 kcal/mol

reactant: C1C[CH:2]([SH:3])C(=[CH2:1])O1
product: C1C[CH:2]=C([CH2:1][SH:3])O1
bonds: broken C2–S3; formed C1–S3
reaction energy: 0.3 ± 0.5 kcal/mol
barrier: 59.9 ± 2.1 kcal/mol

reactant: C=C1OCC[CH:1]1[SH:2]
product: C=C1OCC[C:1]1=[S:2].[H:3][H:4]
bonds: broken C1–H3, S2–H4; formed H3–H4
reaction energy: 29.3 ± 0.5 kcal/mol
barrier: 84.5 ± 0.5 kcal/mol


reactant: OC/C(=C/[CH3:1])[CH2:2][Cl:3]
product: OCC(C=[CH2:1])=[CH2:2].[ClH:3]
bonds: broken C1–H4, C2–Cl3; formed Cl3–H4
reaction energy: 17.0 ± 0.5 kcal/mol
barrier: 48.3 ± 0.5 kcal/mol

reactant: C/[CH:1]=C(/CO)[CH2:2][Cl:3]
product: C[CH:1](C(CO)=[CH2:2])[Cl:3]
bonds: broken C2–Cl3; formed C1–Cl3
reaction energy: -0.5 ± 0.5 kcal/mol
barrier: 52.4 ± 0.5 kcal/mol

reactant: C/[CH:1]=[C:2](\CCl)C[OH:3]
product: C[CH2:1][C:2]1(CCl)C[O:3]1
bonds: broken O3–H4; formed C1–H4, C2–O3
reaction energy: 8.6 ± 0.5 kcal/mol
barrier: 71.1 ± 0.5 kcal/mol

reactant: C/C=C(\CCl)[CH2:1][OH:2]
product: C/C=C(\CCl)[CH:1]=[O:2].[H:3][H:4]
bonds: broken C1–H3, O2–H4; formed H3–H4
reaction energy: 20.7 ± 0.5 kcal/mol
barrier: 94.9 ± 0.5 kcal/mol


reactant: C#CCO[C:2]#[CH:3].CCC[PH:1]OC
product: C#CCO/[CH:2]=[CH:3]/[P:1](CCC)OC
bonds: broken P1–H4; formed P1–C3, H4–C2
reaction energy: -56.9 ± 0.8 kcal/mol
barrier: 43.5 ± 0.9 kcal/mol